Computed reactions, easiest found (electronic energies, gas phase; reactants and products apart; closed-shell steps only; from a machine-learned potential)

Reactions of CN1CCC=C=C1O
  CN1CCC=CC1=O   activation energy 0.53 ± 0.02 eV, reaction energy -2.42 ± 0.02 eV  ([1,3] hydrogen shift)
  CNCCC=C=C=O   activation energy 1.83 ± 0.02 eV, reaction energy -0.02 ± 0.02 eV
  C#C/C(O)=N/C.C=C   activation energy 2.08 ± 0.02 eV, reaction energy 0.89 ± 0.02 eV  (retro-[4+2] cycloaddition)
  C=CC#CO.C=NC   activation energy 2.21 ± 0.02 eV, reaction energy 1.50 ± 0.02 eV  (retro-[4+2] cycloaddition)
  OC1=CC2CCN1C2   activation energy 4.07 ± 0.03 eV, reaction energy -1.28 ± 0.02 eV


Reactions of [SiH3]CC1CC=C(S)C1=S
  SC1=C2S[SiH2]CC2CC1   activation energy 2.17 ± 0.03 eV, reaction energy -1.37 ± 0.03 eV
  SC1=C(S)[C@H]2C[C@@H]1C[SiH2]2   activation energy 2.51 ± 0.03 eV, reaction energy -0.37 ± 0.03 eV
  [SiH3]CC1=C(S)C(S)=CC1   activation energy 2.57 ± 0.03 eV, reaction energy 0.19 ± 0.03 eV
  C=[SiH2].SC1=CCC=C1S   activation energy 2.65 ± 0.03 eV, reaction energy 2.28 ± 0.03 eV
  [SiH3]CC1CCC(=S)C1=S   activation energy 3.00 ± 0.03 eV, reaction energy 0.34 ± 0.03 eV  ([1,3] hydrogen shift)
  [SiH3]CC(=C=S)C/C=C/S   activation energy 3.01 ± 0.03 eV, reaction energy 1.41 ± 0.03 eV


Reactions of CC(=O)C(C)=S.SC[Si]1(Cl)CO1
  CC(=S)[C@]1(C)CO[Si@](Cl)(CS)O1   activation energy 0.52 ± 0.04 eV, reaction energy -3.43 ± 0.04 eV


Reactions of CCC(C)=C=CN(C)C
  C=[N+](C)[CH-]/C=C(/C)CC   activation energy 1.61 ± 0.03 eV, reaction energy 0.44 ± 0.03 eV  ([1,4] hydrogen shift)
  CC/C(C)=C(C)\C=N\C   activation energy 3.41 ± 0.03 eV, reaction energy -1.05 ± 0.03 eV  ([1,3] shift of a group)
  CC1=CC(N(C)C)CC1   activation energy 4.61 ± 0.03 eV, reaction energy -1.10 ± 0.03 eV


Reactions of C=CC1C=C(F)CCC1
  C=CC/C(F)=C\C=C/C   activation energy 2.65 ± 0.03 eV, reaction energy 0.78 ± 0.03 eV
  C#C.FC1C=CCCC1   activation energy 3.33 ± 0.03 eV, reaction energy 1.73 ± 0.03 eV  (loss of acetylene)
  C=CC(C=C)CC(=C)F   activation energy 3.98 ± 0.03 eV, reaction energy 1.00 ± 0.03 eV
  F[C@]12C=C[C@H](CCC1)C2   activation energy 4.67 ± 0.04 eV, reaction energy -0.58 ± 0.03 eV


Reactions of CCC(=O)CC(=N)CO
  CCC1(O)CC(=N)CO1   activation energy 1.75 ± 0.03 eV, reaction energy -0.15 ± 0.03 eV
  CCC(=O)/C=C(/N)CO   activation energy 2.40 ± 0.03 eV, reaction energy -0.17 ± 0.03 eV  ([1,3] hydrogen shift)
  C=C.N=C(CO)CC=O   activation energy 3.75 ± 0.03 eV, reaction energy 1.48 ± 0.03 eV  (loss of ethylene)
  CCC(=O)C/C(N)=C\O   activation energy 3.92 ± 0.03 eV, reaction energy 0.11 ± 0.03 eV  ([1,3] hydrogen shift)
  C=O.CCC(=O)CC=N   activation energy 4.31 ± 0.03 eV, reaction energy 1.06 ± 0.03 eV  (loss of formaldehyde)


Reactions of C[C@]1(O)C[C@@H](F)CN1
  CC(=O)CC(F)CN   activation energy 1.71 ± 0.02 eV, reaction energy 0.06 ± 0.02 eV
  CC1=NCC(F)C1.O   activation energy 2.18 ± 0.02 eV, reaction energy 0.27 ± 0.03 eV  (loss of water)
  C=C1CC(F)CN1.O   activation energy 2.31 ± 0.02 eV, reaction energy 0.67 ± 0.02 eV  (loss of water)
  CC1=CC(F)CN1.O   activation energy 2.32 ± 0.02 eV, reaction energy 0.55 ± 0.02 eV  (loss of water)
  CC1(O)CC=CN1.F   activation energy 2.36 ± 0.03 eV, reaction energy 0.39 ± 0.02 eV  (loss of hydrogen fluoride)
  CC1(O)C=CCN1.F   activation energy 2.78 ± 0.02 eV, reaction energy 0.57 ± 0.02 eV  (loss of hydrogen fluoride)
  CC(=O)NCC(C)F   activation energy 3.03 ± 0.03 eV, reaction energy -0.58 ± 0.02 eV
  C.O=C1CC(F)CN1   activation energy 3.32 ± 0.02 eV, reaction energy -0.25 ± 0.02 eV  (loss of methane)
  C.OC1=NCC(F)C1   activation energy 4.18 ± 0.02 eV, reaction energy 0.23 ± 0.02 eV  (loss of methane)


Reactions of C/N=C(\P)CN.CC(CO)NO
  C/N=C(/CN)[NH+]([O-])C(C)CO.P   activation energy 2.58 ± 0.04 eV, reaction energy 0.79 ± 0.04 eV
  C/N=C(/CN)ONC(C)CO.P   activation energy 2.89 ± 0.04 eV, reaction energy 0.11 ± 0.04 eV
  C/N=C\P.CC(CO)NOCN   activation energy 3.60 ± 0.04 eV, reaction energy 0.27 ± 0.04 eV


Reactions of C[C@H]1COC2=CCN[C@]1(C)O2
  C=CC(=O)OCC(C)C(C)=N   activation energy 0.91 ± 0.03 eV, reaction energy -1.16 ± 0.04 eV
  C[C-]1/[NH+]=C\C=C(/O)OCC1C   activation energy 2.31 ± 0.03 eV, reaction energy 1.64 ± 0.03 eV
  C/C(=[NH+]/CC#C[O-])C(C)CO   activation energy 3.69 ± 0.03 eV, reaction energy 1.32 ± 0.04 eV


Reactions of C=C1OC1(F)Cl.C=CC1=COO1
  F[C@]1(Cl)O[C@]12CCC=C1OO[C@H]12   activation energy 1.02 ± 0.04 eV, reaction energy -2.15 ± 0.04 eV  ([4+2] cycloaddition)
  F[C@]1(Cl)O[C@]12CC=C1OO[C@H]1C2   activation energy 1.02 ± 0.04 eV, reaction energy -2.34 ± 0.04 eV  ([4+2] cycloaddition)


Reactions of CCC#CN(CSN)OC
  C=O.CCC=C=NCSN   activation energy 1.24 ± 0.03 eV, reaction energy -1.49 ± 0.03 eV  (loss of formaldehyde)
  CCC1[C]N(OC)CSN1   activation energy 2.47 ± 0.03 eV, reaction energy -0.21 ± 0.03 eV


Reactions of CP1C=CC1F
  C/P=C/C=C/F   activation energy 0.87 ± 0.02 eV, reaction energy -0.05 ± 0.02 eV  (ring opening)
  CP1=CCC=1F   activation energy 3.10 ± 0.02 eV, reaction energy 2.58 ± 0.09 eV  ([1,4] hydrogen shift)